Calculated reactions (gas phase, electronic energies; products apart; ±3 kJ/mol)

reactant: C[C@@H](O)[C@@H](N)[C@:2](C)([NH:1]C)[F:3]
product: C[C@@H](O)[C@@H](N)/[C:2](C)=[N:1]/C.[FH:3]
bonds: broken N1-H4, C2-F3; formed F3-H4
barrier: 136 kJ/mol
reaction energy: 49 kJ/mol

reactant: CN[C@:1]([C@H](N)[C@@H](C)O)([CH3:2])[F:3]
product: CN[C:1]([C@H](N)[C@@H](C)O)=[CH2:2].[FH:3]
bonds: broken C1-F3, C2-H4; formed F3-H4
barrier: 175 kJ/mol
reaction energy: 85 kJ/mol

reactant: CN[C@](C)(F)[C@H](N)[C@@H:1]([CH3:2])[OH:3]
product: CN[C@](C)(F)[C@H](N)[CH:1]=[CH2:2].[OH2:3]
bonds: broken C1-O3, C2-H4; formed O3-H4
barrier: 322 kJ/mol
reaction energy: 64 kJ/mol

reactant: CN[C@](C)(F)[C@H:1](N)[C@@H:2](C)[OH:3]
product: CNC(C)(F)[CH2:1]N.C[CH:2]=[O:3]
bonds: broken C1-C2, O3-H4; formed C1-H4
barrier: 423 kJ/mol
reaction energy: 64 kJ/mol

reactant: CN[C@:1](C)(F)[C@H:2](N)[C@@H:3](C)[OH:4]
product: CN[C@:1](C)(F)[C@@H:3](C)[C@H:2](N)[OH:4]
bonds: broken C1-C2, C3-O4; formed C1-C3, C2-O4
barrier: 423 kJ/mol
reaction energy: -23 kJ/mol